Computed reactions, easiest found (electronic energies, gas phase; reactants and products apart; closed-shell steps only; machine-learned potential, ±0.6 kcal/mol)

**CO[C@@H](C)[C@@](C)(F)C=N**

| product | barrier (kcal/mol) | reaction energy (kcal/mol) | kind |
|---|---|---|---|
| C/C(F)=C/N.C=COC | 63.5 | +24.9 |  |
| C=CC(C)(F)C=N.CO | 71.2 | +20.1 | loss of methanol |
| COC(C)C(C)=C=N.F | 80.2 | +19.8 | loss of hydrogen fluoride |

* * *

**C=C=CSC.COc1nccnn1**

| product | barrier (kcal/mol) | reaction energy (kcal/mol) | kind |
|---|---|---|---|
| C=C1[C@@H](SC)N2N=C[C@H]1N=C2OC | 23.0 | -16.1 | [4+2] cycloaddition |
| COC1=NC2C=NN1/C(=C/SC)C2 | 28.6 | -17.4 | [4+2] cycloaddition |
| COC1=NC2C=NN1C/C2=C\SC | 28.9 | -16.6 | [4+2] cycloaddition |
| C=C1[C@@H](SC)[C@H]2C=NN1C(OC)=N2 | 30.6 | -15.2 | [4+2] cycloaddition |
| C=C=CSCC1(OC)N=CCN=N1 | 60.5 | +12.1 | addition |

* * *

**CSC1=NOC(N)C1**

| product | barrier (kcal/mol) | reaction energy (kcal/mol) | kind |
|---|---|---|---|
| CS/C(CC=N)=N/O | 51.7 | +13.3 |  |
| CSc1ccon1.N | 59.9 | +3.9 | loss of ammonia |
| CSC(CC=N)N=O | 63.4 | +32.2 |  |
| CSC(/C=C/N)=N/O | 67.8 | +10.6 |  |

* * *

**C=CC#CC(C)(C)ON**

| product | barrier (kcal/mol) | reaction energy (kcal/mol) | kind |
|---|---|---|---|
| C=CC=C=C(C)C.N=O | 46.9 | +24.3 |  |
| C=C=C=C=C(C)C.NO | 79.3 | +32.5 |  |
| CC=C=C1CC1(C)ON | 79.9 | +17.8 |  |
| C=C/C=C1/NOC1(C)C | 90.6 | -12.3 |  |